[1,3] hydrogen shift, calculated barrier and reaction energy (gas phase, no zero-point energy; closed-shell steps only; machine-learned potential, ±2 kJ/mol)

barrier, reaction energy in kJ/mol
O=C(/C=C/CO)CF | OCC=C=C(O)CF | 304 | 102
CCC(=S)CCPC | C/C=C(\S)CCPC | 264 | 10
N/C(F)=C\[Si](O)(F)S | [NH2+]=C(F)C[Si](O)(F)[S-] | 141 | 22
COCCOC(N)=O | COCCOC(=N)O | 221 | 84
CCC(C)=C=C(O)PC | CC/C(C)=C/C(O)=P/C | 176 | -71
NC(=O)C(O)/C=C\C=O | N=C(O)C(O)/C=C\C=O | 227 | 69
NSC1CCOC1=O | NSC1=C(O)OCC1 | 328 | 86
CC1=CC(S)NC1 | CC1=CC([S-])[NH2+]C1 | 121 | 81
CS(=O)C(O)/C=C\C=O | C[S+](O)/C(O)=C\C=C\[O-] | 229 | 113
OC(F)(CS)/N=N/CS | OC(F)(CS)/N=[NH+]/C[S-] | 154 | 93
C[C@@H]1C[Si@H](C)CC1=S | CC1=C(S)C[SiH](C)C1 | 257 | -2
C=C(N)C(N)C=O | C=C(N)/C(N)=C\O | 312 | 20
CC(=C(N)N)N1CC1 | C/C(=C(\[NH-])[NH3+])N1CC1 | 222 | 160
CCC(=C=C(O)Cl)C(=N)S | CCC(=C=C(O)Cl)C(N)=S | 128 | -46
CC(C)C(O)/C=C/C=O | CC(C)C(O)C=C=CO | 306 | 102